Partners for C=C(C)COC: lowest computed barriers found (gas phase, no zero-point energy; reactants and products apart; closed-shell steps only; machine-learned potential, ±0.5 kcal/mol)

| partner | products | barrier (kcal/mol) | reaction energy (kcal/mol) |
|---|---|---|---|
| formaldehyde oxide | COCC1(C)CCOO1 | -1.6 | -68.8 |
| phosphaethene | C=C(CCP)COC | 20.3 | -23.0 |
| hydrazoic acid | COCC1(C)CNN=N1 | 21.3 | -26.2 |
| furan | COC[C@]1(C)C[C@@H]2C=C[C@H]1O2 | 25.3 | -12.8 |
| hydrogen chloride | COCC(C)(C)Cl | 31.4 | -20.7 |
| hydrogen cyanide | CO/C=C(/C)CC=N | 34.3 | -11.9 |
| isoprene | C=CC(C)(C)C/C(C)=C/OC | 37.8 | -20.6 |
| methyl vinyl ether | C=C(CCCOC)COC | 40.7 | -17.9 |
| hydrogen sulfide | C=C(C)CS.CO | 41.1 | -5.2 |
| hydrogen fluoride | COCC(C)(C)F | 42.0 | -18.2 |
| methanethiol | COCC(C)(C)SC | 43.4 | -24.0 |
| dimethylamine | COCC(C)(C)N(C)C | 46.9 | -17.9 |
| hydrazine | COCC(C)(C)NN | 48.1 | -23.0 |